Computed activation energies (electronic energies, gas phase; relative to separate molecules; machine-learned potential, ±4 kJ/mol)

C=CC(=[CH2:3])[CH3:4].CS(=O)(=O)C[C:1]#[N:2] → C=CC([CH2:3][C:1](CS(C)(=O)=O)=[NH:2])=[CH2:4] (addition): broken C4-H5; formed C1-C3, N2-H5; barrier 140 kJ/mol

C=C[C:4](C)=[CH2:3].CS(=O)([CH2:1]C#N)=[O:2] → C=C[C:4](C)([O:2]S(C)(=O)=[CH:1]C#N)[CH3:3] (addition): broken C1-H5; formed O2-C4, H5-C3; barrier 177 kJ/mol

C=C[C:4](C)=[CH2:3].C[S:1](=O)(CC#N)=[O:2] → C=C[C:4]1(C)[O:2][CH2:3]1.C[S:1](=O)CC#N (exchange): broken S1-O2; formed O2-C3, O2-C4; barrier 403 kJ/mol